[1,2] hydrogen shift: 12 computed examples (gas phase, electronic energies; closed-shell steps only)

(barrier, reaction energy; kJ/mol)
C/C=C/C(C=S)/N=C(\C)CN>>C/C=C/C(C[S-])=[N+]=C(C)CN  160 ± 3  135 ± 9
C[C@@H](CF)[C@@H](C)C1=[O+][BH2-]1>>C[C@H]([C@@H](C)CF)[C@H]1BO1  172 ± 3  -71 ± 3
O=C=C1CC2=C(CO1)NN2>>O=C=C1CC2=[NH+][N-]C2CO1  184 ± 3  44 ± 3
O=C=C1CC2=C(CO1)NN2>>O=C=C1CC2N=[NH+][C-]2CO1  185 ± 3  45 ± 3
[O-]C1=C=[NH+]C(F)CC1>>O=C1C=NC(F)CC1  204 ± 2  -156 ± 2
C=C(N)C(=O)N(O)CCl>>C=C(N)C(=O)[NH+]([O-])CCl  256 ± 3  138 ± 3
CC1=NCC=NC1>>CC1=[NH+][CH-]C=NC1  268 ± 2  87 ± 2
CN1CC12CCCC2(Cl)Cl>>C[NH+]1[CH-]C12CCCC2(Cl)Cl  271 ± 3  198 ± 3
CCC#CNC>>C/C=C\[C]NC  278 ± 2  40 ± 2
C/N=c1\ncos1>>C/N=c1\[nH+][c-]os1  313 ± 2  113 ± 2
CC1=NCC=NC1>>CC1=NC[C]NC1  334 ± 2  148 ± 2
CCC1(C)OCC(C)=C1C>>CCC1(C)[OH+]C=C(C)[C-]1C  343 ± 2  308 ± 2